Calculated reaction path (electronic energies, gas phase; from a machine-learned potential, ±2 kJ/mol)

C=NC(CC)C(C)=C=O → C#N.CC/C=C(/C)C=O (loss of hydrogen cyanide)

Start (Å)
C -2.042 0.755 1.234
N -0.807 0.866 1.495
C 0.171 0.235 0.597
C 0.859 1.355 -0.182
C 2.147 0.922 -0.869
C -0.365 -0.882 -0.271
C -0.732 -2.202 0.356
C -0.518 -0.698 -1.562
O -0.624 -0.532 -2.712
H -2.429 0.182 0.388
H -2.752 1.258 1.880
H 0.915 -0.215 1.262
H 0.151 1.763 -0.910
H 1.066 2.156 0.526
H 1.973 0.145 -1.612
H 2.611 1.766 -1.376
H 2.859 0.536 -0.140
H -1.520 -2.075 1.099
H 0.135 -2.630 0.861
H -1.078 -2.920 -0.386

Saddle point (Å), 199 kJ/mol above the start
C -2.005 1.066 0.918
N -1.044 0.988 1.645
C 0.464 -0.045 0.511
C 0.994 1.200 -0.135
C 2.309 0.937 -0.867
C -0.284 -0.974 -0.174
C -0.691 -2.284 0.458
C -1.207 -0.471 -1.121
O -1.593 -0.498 -2.236
H -1.935 0.373 -0.198
H -2.951 1.585 0.979
H 1.004 -0.406 1.376
H 0.254 1.592 -0.840
H 1.135 1.963 0.630
H 2.170 0.209 -1.664
H 2.698 1.855 -1.302
H 3.061 0.545 -0.182
H -1.599 -2.176 1.054
H 0.105 -2.618 1.119
H -0.865 -3.053 -0.293

Product (Å), -28 kJ/mol from the start
C -3.193 2.289 -1.131
N -2.765 3.319 -0.826
C 0.877 -0.553 0.687
C 1.451 0.799 0.405
C 2.731 0.719 -0.425
C -0.344 -1.023 0.370
C -0.794 -2.420 0.681
C -1.332 -0.186 -0.323
O -2.424 -0.609 -0.664
H -1.069 0.860 -0.532
H -3.523 1.295 -1.374
H 1.554 -1.245 1.180
H 0.733 1.455 -0.079
H 1.695 1.271 1.361
H 2.553 0.257 -1.396
H 3.123 1.720 -0.602
H 3.499 0.145 0.092
H -1.690 -2.398 1.298
H -0.006 -2.968 1.193
H -1.056 -2.940 -0.241

Changing bonds at start, saddle and product (Å; atoms numbered as listed): C1–H10 1.09, 1.32, 2.63; N2–C3 1.47, 2.15, 5.53; C8–H10 2.87, 1.45, 1.10


CC1=C[C@@H]2C[C@H]1O2 → C[C@]12C=CC[C@H]1O2 ([1,3] shift of a group)

Start (Å)
C 1.036 -1.702 0.751
C 0.371 -0.420 0.407
C -0.269 0.500 1.140
C -0.644 1.532 0.077
C -1.214 0.631 -1.046
C 0.275 0.210 -0.990
O 0.596 1.611 -0.708
H 2.092 -1.672 0.477
H 0.586 -2.536 0.212
H 0.965 -1.904 1.818
H -0.467 0.540 2.198
H -1.061 2.491 0.359
H -1.970 -0.105 -0.782
H -1.458 1.184 -1.950
H 0.822 -0.222 -1.821

Saddle point (Å), 130 kJ/mol above the start
C 1.198 -1.537 0.802
C 0.276 -0.462 0.367
C -0.440 0.427 1.142
C -0.994 1.360 0.246
C -1.202 0.714 -1.109
C 0.164 0.085 -1.035
O 0.955 1.246 -0.838
H 2.177 -1.391 0.348
H 0.826 -2.507 0.465
H 1.308 -1.561 1.882
H -0.367 0.550 2.210
H -1.421 2.308 0.545
H -2.071 0.046 -1.112
H -1.255 1.422 -1.928
H 0.504 -0.566 -1.842

Product (Å), -99 kJ/mol from the start
C 1.326 -1.366 0.809
C 0.542 -0.206 0.287
C -0.498 0.486 1.105
C -1.399 1.075 0.314
C -1.121 0.820 -1.148
C 0.165 0.025 -1.113
O 1.270 0.734 -0.541
H 1.965 -1.770 0.028
H 0.654 -2.149 1.160
H 1.954 -1.056 1.642
H -0.482 0.521 2.184
H -2.217 1.692 0.655
H -1.923 0.246 -1.617
H -1.004 1.746 -1.714
H 0.425 -0.660 -1.910

Changing bonds at start, saddle and product (Å; atoms numbered as listed): C4–O7 1.47, 2.23, 2.82; C2–O7 2.33, 2.20, 1.45